Easiest reactions found, calculated (gas phase, electronic energies; reactants and products apart)

Reactions of CS/C=C(/S)O/C(C#N)=C/O
* CS/C=C([S-])\[O+]=C(\C#N)CO, barrier 36.6 ± 2.1 kcal/mol, reaction energy 28.1 ± 2.2 kcal/mol  ([1,5] hydrogen shift)
* CS/C=C(/S)OC(=C=N)C=O, barrier 44.5 ± 0.8 kcal/mol, reaction energy 16.9 ± 0.8 kcal/mol  ([1,5] hydrogen shift)
* CSC(N=C=C=CO)C(=O)S, barrier 44.9 ± 0.8 kcal/mol, reaction energy 12.1 ± 0.8 kcal/mol  ([3,3] sigmatropic shift)
* CSC=C=S.N#C/C(O)=C\O, barrier 45.6 ± 0.8 kcal/mol, reaction energy 18.4 ± 0.8 kcal/mol
* CSC=C=S.N#CC(=O)CO, barrier 46.5 ± 0.8 kcal/mol, reaction energy 13.5 ± 0.8 kcal/mol
* CS/C=C1\O[C@@H](C#N)[C@H](O)S1, barrier 46.6 ± 2.2 kcal/mol, reaction energy -15.6 ± 0.8 kcal/mol
* CSCC(=S)O/C(C#N)=C/O, barrier 49.6 ± 0.8 kcal/mol, reaction energy -9.9 ± 0.8 kcal/mol  ([1,3] hydrogen shift)
* CS/C=c1\o/c(=C/O)c(=N)s1, barrier 55.2 ± 0.8 kcal/mol, reaction energy -16.2 ± 0.8 kcal/mol

---

Reactions of FC1=CCCC1.Oc1ns[nH]os1
* O=c1so[nH]sn1C1(F)CCCC1, barrier 29.9 ± 0.9 kcal/mol, reaction energy -24.3 ± 0.9 kcal/mol  (addition)